Lowest calculated barriers found (electronic energies, gas phase; relative to the pair in contact; products in contact; machine-learned potential, ±0.7 kcal/mol)

# O=CC(=O)CC1CO1.[Cl-]
1. O=C1C[C@H]([O-])CO[C@@H]1Cl; barrier 29 kcal/mol   reaction energy 13 kcal/mol
2. O=C1C[C@H](C[O-])O[C@@H]1Cl; barrier 30 kcal/mol   reaction energy 22 kcal/mol
3. [O-]/C(=C\[C@H]1CO1)[C@H](O)Cl; barrier 39 kcal/mol   reaction energy 17 kcal/mol

---

# C=[N+]([O-])[O-].CC(=O)NB(O)O
1. CC([O-])(C[N+](=O)[O-])NB(O)O; barrier 18 kcal/mol   reaction energy 11 kcal/mol
2. C=C([O-])NB(O)O.C[N+](=O)[O-]; barrier 26 kcal/mol   reaction energy 14 kcal/mol
3. C=N[O-].CC(=O)N(O)B(O)O; barrier 62 kcal/mol   reaction energy 22 kcal/mol